Loss of ammonia, calculated (gas phase, electronic energies; products apart; closed-shell steps only; ±0.6 kcal/mol)

(barrier, reaction energy; kcal/mol)
C/C(=C/C(N)O)CBr | C/C(=C/C=O)CBr.N | 40.1 | +8.3
CC1=C(O)NC(N)[SiH2]1 | CC1=C(O)N=C[SiH2]1.N | 43.5 | +13.0
CO/C(CCN)=C(\C)CCN | C=C/C(OC)=C(/C)CCN.N | 63.8 | +11.6
CC(=C=O)SC(C)(C)CCN | C=CC(C)(C)SC(C)=C=O.N | 66.6 | +12.7
CC1(C)CC(N)O[SiH2]1 | CC1(C)C=CO[SiH2]1.N | 71.6 | +19.9
C=C1CNCC1(C)N | C=C1CNCC1=C.N | 74.2 | +15.6